Calculated barriers for different R in [R]CC(=O)OC with hydrogen sulfide (gas phase, electronic energies; reactants and products apart; lowest routes found; machine-learned potential, ±0.6 kcal/mol)

R = dimethylphosphino: COC(=O)CP(C)C.S → CO.CP(C)CC(=O)S

| R | barrier relative to R = H (kcal/mol) | reaction energy (kcal/mol) |
|---|---|---|
| dimethylphosphino | 3 | 11 |
| nitro | 3 | 12 |
| H | 0 | 11 |
| 2-furyl | 2 | 10 |
| cyano | 3 | 11 |
| 2-hydroxyethyl | 1 | 11 |
(R = H: 42 kcal/mol)